Lowest calculated barriers found (gas phase, no zero-point energy; reactants and products apart; closed-shell steps only)

**CC1=C(S)PC1.NC(=S)C(=O)O**
- C[C@@]1(S[C@@H](N)C(=O)O)CP=C1S: energy change -12.5 ± 0.8 kcal/mol, barrier 17.9 ± 0.9 kcal/mol  (addition)
- CC1(C(O)(O)C(N)=S)CPC1=S: energy change -11.6 ± 0.8 kcal/mol, barrier 21.4 ± 0.8 kcal/mol  (addition)
- C[C@@]1(S[C@H](N)C(=O)O)CPC1=S: energy change -8.4 ± 0.8 kcal/mol, barrier 24.0 ± 0.8 kcal/mol  (addition)
- C[C@@]1(OC(=O)C(N)=S)CP[C@H]1S: energy change -18.2 ± 0.8 kcal/mol, barrier 24.1 ± 0.8 kcal/mol  (addition)
- CC1=C(SC(=O)C(N)=S)PC1.O: energy change -5.1 ± 0.8 kcal/mol, barrier 39.4 ± 0.8 kcal/mol
- CC1=C(S)P(OC(O)C(N)=S)C1: energy change -18.8 ± 0.8 kcal/mol, barrier 43.3 ± 0.8 kcal/mol  (addition)

**B/C=C1\CNC1C**
- C[C@@H]1NC[C@@]12BC2: energy change 17.8 ± 0.5 kcal/mol, barrier 51.3 ± 0.5 kcal/mol
- B/C=C(/C=C)CN: energy change -8.9 ± 0.5 kcal/mol, barrier 68.0 ± 0.5 kcal/mol

**C=C(C)[C@@H](P)[C@@H](C)CC**
- CC[C@H](C)[C@@H]1PC1(C)C: energy change -6.2 ± 0.6 kcal/mol, barrier 58.8 ± 2.1 kcal/mol
- C=CCC.CC(C)=CP: energy change 22.3 ± 0.6 kcal/mol, barrier 59.6 ± 0.6 kcal/mol